Loss of methane: 10 computed examples (electronic energies, gas phase; products apart; closed-shell steps only; machine-learned potential)

(barrier, reaction energy; kcal/mol)
CC1(/C=C(\N)O)CCSC1 | C.N=C(O)/C=C1\CCSC1 | 68 ± 1 | 7 ± 1
COCCC([SiH3])=S | C.S=C1CCO[SiH2]1 | 72 ± 1 | -34 ± 1
C=CC(C)(CO)C(C)=O | C.C=CC1(C)COC1=O | 84 ± 1 | 10 ± 1
C=C[C@](C)(C(C)C)[C@@H](C)N | C.C=CC(C)(C=N)C(C)C | 84 ± 2 | 12 ± 1
COCOSBr | C.O=COSBr | 87 ± 2 | -9 ± 1
CC(=O)NC(C)=S | C.CC(=S)N=C=O | 89 ± 1 | 19 ± 1
CSCC(C)=N | C.CSCC#N | 93 ± 2 | 7 ± 1
C=C1C[C@H](C)C[C@@H](C)N1 | C.C=C1CC(C)CC=N1 | 94 ± 2 | 16 ± 1
CC(=N)P(C)[SiH]1CO1 | C.CP(C#N)[SiH]1CO1 | 98 ± 1 | 3 ± 1
CCCC(C)(OC)OC | C.CCC=C(OC)OC | 105 ± 1 | 24 ± 1